[1,4] hydrogen shift: 6 computed examples (gas phase, no zero-point energy; from a machine-learned potential)

reaction energy in kcal/mol
- C=C=C(O)OC → C=C[C-](O)[O+]=C: 23 ± 2
- C/C(Br)=C(/C(C)CF)N(O)S → C[C@@H](Br)/C([C@H](C)CF)=[N+](/O)[S-]: -13 ± 1
- C=C/N=C/NC → C/C=N\[C]NC: 27 ± 1
- BC(CCCCO)OC → [BH3-]C(CCCCO)[O+]=C: 40 ± 1
- O=C1C(CO)=CCN1S → OCC1=CC[N+]([S-])=C1O: 6 ± 1
- CCSC(=N)/C(N)=N/CF → CCSC(=[NH2+])C(=N)[N-]CF: 28 ± 1